Isomers, calculated energies in kcal/mol (gas phase, electronic energies; best shapes found; ±0.5 kcal/mol)

CO/C(C)=C(\C)O[SiH3]  0.0
COC(C)([SiH3])C(C)=O  14.4
C=C(O)C(C)([SiH3])OC  27.7

CC(O)CBr  0.0
CC(Br)CO  1.1
OCCCBr  4.0